Isomers, calculated energies in kcal/mol (electronic energies, gas phase; best shapes found; ±0.5 kcal/mol)

CC1O[B-]1(Cl)C#[O+] < CC1OB1C(=O)Cl < CC1=[O+][BH-]1C(=O)Cl
0.0, 18.5, 29.5

CCCC(=O)OCOCS < CCC[C@]1(O)OCO[C@H]1S < CC/C=C(/O)OCOCS
0.0, 7.0, 28.4

C=C1CCC(CO)C1=O < C[C@]12CC[C@H](CO1)C2=O < C=C1CC[C@H]2CO[C@@]12O < C=C(C=O)C/C=C/CO < CC(=C=O)C/C=C/CO
0.0, 1.8, 18.6, 23.1, 26.6

N=C/C=C\C=C/Cl < CN/C=C/C#CCl < ClC=C=CC1CN1
0.0, 27.5, 35.4